Computed reactions and their energies (gas phase, electronic energies; products apart; closed-shell steps only; machine-learned potential, ±1.8 kJ/mol)

CCO/C(C=[NH:1])=N/[SH:2] → CCO/C(=C/[NH2:1])N=[S:2] ([1,5] hydrogen shift): broken S2–H3; formed N1–H3; energy change 40 kJ/mol


C/C=C(\C)[CH:2](C#[CH:1])[CH2:3][CH2:4]C → C/C=C(\C)[CH:2]=C=[CH2:1].C[CH:4]=[CH2:3] (loss of propene): broken C2–C3, C4–H5; formed C1–H5; energy change 78 kJ/mol

CC[CH2:4][CH:3](/C(C)=[CH:5]/C)[C:2]#[CH:1] → CC[CH2:4][C:2]1=[CH:1][CH:5](C)C(C)=[CH:3]1 (rearrangement): broken C3–C4; formed C1–C5, C2–C4; energy change -154 kJ/mol

C/C=C(\C)C(CC[CH3:3])[C:2]#[CH:1] → C/C=C(\C)C1CC[CH2:3][C:2]1=[CH2:1] (rearrangement): broken C3–H4; formed C1–H4, C2–C3; energy change -123 kJ/mol